OCC1CN1 with 6 partners: lowest calculated barriers found (electronic energies, gas phase; reactants and products apart; closed-shell steps only; ±0.5 kcal/mol)

- formaldehyde oxide → [O-]OC[NH+]1CC1CO (barrier -5.1 kcal/mol, reaction energy -13.3 kcal/mol)
- methylborane → CBC(CO)NC (barrier 32.7 kcal/mol, reaction energy -34.5 kcal/mol)
- N,N-dimethylvinylamine → C[C@H](OC[C@@H]1CN1)N(C)C (barrier 38.2 kcal/mol, reaction energy -15.0 kcal/mol)
- hydrogen sulfide → NC(CO)CS (barrier 47.6 kcal/mol, reaction energy -33.1 kcal/mol)
- ammonia → NCC(N)CO (barrier 62.4 kcal/mol, reaction energy -27.4 kcal/mol)
- trimethylphosphine → C.CP(C)N1CC1CO (barrier 96.2 kcal/mol, reaction energy -7.1 kcal/mol)